Calculated barriers for different R in [R]CCOC(C)=O (loss of ketene) (gas phase, electronic energies; products apart; closed-shell steps only; lowest routes found)

R = amino: CC(=O)OCCN → C=C=O.NCCO

| R | barrier (kJ/mol) | reaction energy (kJ/mol) |
|---|---|---|
| 2-hydroxyethyl | 318 ± 2 | 165 ± 2 |
| chloro | 320 ± 2 | 163 ± 2 |
| isopropyl | 320 ± 2 | 173 ± 2 |
| amino | 321 ± 2 | 163 ± 2 |
| methyl | 321 ± 1 | 173 ± 1 |
| bromo | 321 ± 2 | 163 ± 2 |
| 2-thienyl | 321 ± 3 | 166 ± 3 |
| vinyl | 321 ± 1 | 167 ± 1 |
| fluoromethyl | 321 ± 2 | 169 ± 2 |
| H | 321 ± 1 | 173 ± 1 |
| cyano | 322 ± 2 | 166 ± 2 |
| hydroxy | 322 ± 1 | 169 ± 1 |
| tert-butyl | 322 ± 2 | 174 ± 2 |
| ethyl | 322 ± 1 | 173 ± 1 |
| cyanomethyl | 322 ± 3 | 168 ± 3 |
| cyclopropyl | 322 ± 2 | 171 ± 2 |
| mercapto | 323 ± 2 | 165 ± 2 |
| trimethylsilyl | 323 ± 3 | 174 ± 3 |
| chloromethyl | 323 ± 2 | 170 ± 2 |
| methoxymethyl | 324 ± 2 | 171 ± 2 |
| methylthio | 324 ± 2 | 165 ± 2 |
| aminomethyl | 324 ± 2 | 159 ± 2 |
| propynyl | 324 ± 2 | 166 ± 2 |
| methoxycarbonyl | 324 ± 2 | 160 ± 2 |
| isopropenyl | 324 ± 2 | 169 ± 2 |
| cyclobutyl | 325 ± 2 | 174 ± 2 |
| formyl | 325 ± 1 | 161 ± 1 |
| carbamoyl | 326 ± 3 | 159 ± 3 |
| 2-furyl | 326 ± 2 | 168 ± 2 |
| trifluoromethoxy | 326 ± 3 | 164 ± 3 |
| allyl | 326 ± 2 | 171 ± 2 |
| hydroxymethyl | 327 ± 1 | 167 ± 1 |
| acetamido | 327 ± 3 | 165 ± 3 |
| dimethylamino | 327 ± 3 | 162 ± 3 |
| acetoxy | 328 ± 2 | 168 ± 2 |